Lowest calculated barriers found (gas phase, electronic energies; reactants and products apart; closed-shell steps only; machine-learned potential)

reaction, barrier, reaction energy (kcal/mol)
NC1=CCC1=O -> C=CC(N)=C=O | 32.2 ± 0.4 | 9.6 ± 0.4
NC1=CCC1=O -> N=C1[C@H]2C[C@@]12O | 53.3 ± 0.4 | 39.1 ± 0.4
NC1=CCC1=O -> N[C@]12C[C@H]1C2=O | 78.4 ± 0.4 | 23.2 ± 0.4
NC1=CCC1=O -> NC1=CC=C1O | 96.9 ± 0.5 | 51.2 ± 0.4
CC=C=C(C#N)C(C)=N -> CC#N.CCC#CC#N | 44.7 ± 0.6 | 7.8 ± 0.6
CC=C=C(C#N)C(C)=N -> CC#C/C(C#N)=C(/C)N | 54.0 ± 0.6 | -6.9 ± 0.6
CC=C=C(C#N)C(C)=N -> C=C/C=C(\C#N)C(C)=N | 69.5 ± 0.6 | -15.0 ± 0.6
CC=C=C(C#N)C(C)=N -> C#N.C=CC#CC(C)=N | 75.4 ± 0.6 | 30.4 ± 0.6
CC=C=C(C#N)C(C)=N -> CC#N.CC=C=CC#N | 90.9 ± 0.6 | 8.7 ± 0.6
CC=C=C(C#N)C(C)=N -> CC1=NC(C)C=C1C#N | 97.2 ± 0.7 | -31.4 ± 0.6
CN=C=CC=O.OC1(CS)CC1 -> CN/C(=C\C=O)OC1(CS)CC1 | 31.2 ± 0.8 | -23.0 ± 0.8
CN=C=CC=O.OC1(CS)CC1 -> C/N=C(/CC=O)SCC1(O)CC1 | 35.0 ± 0.9 | -27.5 ± 0.8
CN=C=CC=O.OC1(CS)CC1 -> C=C=NC.O=CSCC1(O)CC1 | 40.2 ± 0.9 | -0.2 ± 0.8
CN=C=CC=O.OC1(CS)CC1 -> C/N=C(/CC=O)OC1(CS)CC1 | 42.2 ± 0.8 | -19.3 ± 0.8
B.OOCc1cccs1 -> BC1(COO)CC=CS1 | 3.4 ± 0.6 | -10.4 ± 0.7
B.OOCc1cccs1 -> B[C@H]1C=CS[C@@H]1COO | 5.7 ± 0.7 | -13.9 ± 0.7
B.OOCc1cccs1 -> OOCC12[BH2-][S+]1CC=C2 | 33.0 ± 0.6 | -24.6 ± 0.6
C/C(Cl)=C/P.CC1CCP1 -> C[C@H]1CC[C@@](C)(Cl)[C@@H](P)P1 | 57.4 ± 2.1 | -43.7 ± 0.7
C=C[C@H](C(=C)SC)[C@H](C)OC -> C=C/C=C(/C)SC.C=COC | 57.2 ± 0.8 | 16.1 ± 0.8